Hydrogen transfer between molecules, calculated barrier and reaction energy (gas phase, electronic energies; relative to the pair in contact; products in contact; from a machine-learned potential)

barrier, reaction energy in kJ/mol
CP(C)/C=C\O.C[S-] → CP(C)/C=C\[O-].CS: 34 ± 2, 29 ± 2
C=[N+]([O-])[O-].ClC/C=C/CCl → C[N+](=O)[O-].ClC/[C-]=C/CCl: 132 ± 3, 123 ± 3
O/C=C\CCl.[C-]#N → C#N.[O-]/C=C\CCl: 5 ± 2, 3 ± 2
CC(=O)O/C=C/O.[C-]#N → C#N.CC(=O)O/[C-]=C/O: 101 ± 3, 95 ± 3
C#C/C=C/O.C=[NH2+] → C=C=CC=[OH+].C=N: 38 ± 2, 24 ± 2
CP(C)/C=C\O.[NH4+] → C[PH](C)=CC=[OH+].N: 13 ± 2, -21 ± 2
COC(=O)/C=C/O.C[S-] → CO/C([O-])=C/C=O.CS: 7 ± 3, 2 ± 3
Nc1ccc(/C=C/O)cc1.O=[N+]=O → O=[NH+][O-].[NH2+]=C1C=CC(=CC=O)C=C1: 79 ± 9, -26 ± 9
C=[N+]([O-])[O-].O=C=Cc1ccc(Cl)cc1 → C[N+](=O)[O-].[O-]C#Cc1ccc(Cl)cc1: 46 ± 4, -9 ± 4
CC(=O)[O-].CS/C=C\O → CC(=O)O.CS/C=C\[O-]: 1 ± 3, 0 ± 3
CC(=O)[O-].O/C=C/S → CC(=O)O.O/C=C/[S-]: 56 ± 2, 15 ± 2
O/C=C\c1ccco1.[C-]#N → C#N.[O-]/C=C\c1ccco1: 5 ± 3, 2 ± 3
COC(=O)/C=C/O.[C-]#N → C#N.CO/C([O-])=C\C=O: 4 ± 3, -13 ± 3